Computed reactant, transition state and product (electronic energies, gas phase; ±3 kJ/mol)

Br[C@H](CC[C@@H]1CO1)C1CC1 → Br.C(=C\C1CC1)/CC1CO1 (loss of hydrogen bromide)

Start (Å)
C -0.37 1.74 0.58
C 0.75 0.70 0.67
C 0.57 -0.52 -0.23
Br 1.40 -0.19 -1.99
C -0.69 2.22 -0.81
C -2.03 2.68 -1.14
O -1.58 1.39 -1.56
C 1.16 -1.76 0.35
C 0.68 -3.09 -0.14
C 0.28 -2.60 1.23
H -1.29 1.32 0.99
H -0.10 2.60 1.20
H 1.72 1.16 0.47
H 0.79 0.34 1.70
H -0.48 -0.67 -0.47
H 0.14 2.60 -1.39
H -2.18 3.39 -1.94
H -2.79 2.67 -0.37
H 2.20 -1.68 0.63
H 1.39 -3.90 -0.20
H -0.07 -3.08 -0.91
H 0.72 -3.07 2.09
H -0.75 -2.28 1.36

Saddle point (Å), 171 kJ/mol above the start
C -0.08 1.95 0.71
C 0.82 0.72 0.78
C 0.32 -0.53 0.31
Br 1.99 0.24 -2.17
C -0.85 2.00 -0.57
C -2.20 2.56 -0.62
O -2.01 1.14 -0.61
C 0.84 -1.79 0.66
C 0.94 -2.81 -0.50
C -0.12 -3.00 0.48
H -0.78 1.95 1.55
H 0.54 2.84 0.80
H 1.54 0.78 -0.14
H 1.44 0.65 1.67
H -0.45 -0.51 -0.45
H -0.26 1.97 -1.48
H -2.57 2.96 -1.55
H -2.64 2.97 0.28
H 1.59 -1.85 1.44
H 1.83 -3.41 -0.43
H 0.73 -2.38 -1.47
H -0.01 -3.74 1.24
H -1.13 -2.74 0.21

Product (Å), 60 kJ/mol from the start
C -0.21 1.91 0.78
C 0.47 0.59 1.02
C 0.17 -0.55 0.39
Br 2.61 0.76 -2.07
C -1.05 1.95 -0.47
C -2.28 2.72 -0.54
O -2.32 1.30 -0.39
C 0.85 -1.83 0.62
C 1.09 -2.74 -0.56
C 0.07 -3.11 0.47
H -0.84 2.16 1.64
H 0.55 2.70 0.71
H 1.80 0.41 -0.94
H 1.26 0.58 1.77
H -0.63 -0.56 -0.35
H -0.52 1.75 -1.39
H -2.62 3.09 -1.50
H -2.61 3.28 0.33
H 1.62 -1.82 1.38
H 2.01 -3.29 -0.58
H 0.74 -2.40 -1.52
H 0.30 -3.92 1.15
H -0.97 -3.02 0.21

Bond lengths, start to saddle to product (Å; atoms in order): C2–H13 1.09, 1.17, 2.37; C3–Br4 1.97, 3.09, 3.70; Br4–H13 2.82, 2.15, 1.43


NC1=C(F)NCC1 → N=C(F)C1(N)CC1 ([1,3] shift of a group)

Start (Å)
N 0.58 1.60 1.43
C 0.18 0.53 0.62
C -0.43 -0.60 0.95
F -0.84 -0.96 2.17
N -0.78 -1.46 -0.10
C 0.01 -0.93 -1.24
C 0.33 0.53 -0.88
H 0.28 2.49 1.07
H 0.24 1.50 2.38
H -0.54 -2.42 0.10
H -0.55 -1.02 -2.17
H 0.95 -1.49 -1.34
H 1.33 0.83 -1.20
H -0.39 1.22 -1.33

Saddle point (Å), 248 kJ/mol above the start
N 0.55 1.41 1.41
C 0.04 0.47 0.56
C -0.56 -0.70 0.98
F -0.46 -1.02 2.30
N -1.12 -1.51 0.11
C 0.34 -0.76 -1.56
C 0.22 0.60 -0.93
H 0.88 2.27 1.02
H 0.16 1.48 2.34
H -1.19 -2.45 0.52
H -0.12 -0.94 -2.53
H 1.17 -1.38 -1.28
H 1.10 1.22 -1.11
H -0.64 1.13 -1.37

Product (Å), 9 kJ/mol from the start
N 1.17 0.76 1.09
C 0.26 0.14 0.19
C -0.99 -0.48 0.71
F -0.97 -0.60 2.06
N -1.95 -0.89 0.02
C 0.87 -0.56 -1.01
C 0.16 0.74 -1.19
H 0.74 1.54 1.57
H 1.49 0.11 1.80
H -2.67 -1.31 0.60
H 0.37 -1.45 -1.35
H 1.95 -0.56 -1.03
H 0.76 1.63 -1.34
H -0.81 0.72 -1.66

Changing bonds at start, saddle and product (Å; atoms numbered as listed): N5–C6 1.48, 2.35, 3.02; C2–C6 2.37, 2.47, 1.51